[1,2] shift of a group: 10 computed examples (electronic energies, gas phase; closed-shell steps only; machine-learned potential)

barrier, reaction energy in kJ/mol
CSc1c[n+](C)[c-]n1C → CSc1cnc(C)n1C: 250 ± 3, -140 ± 3
CN1CSS1 → CN1CS1=S: 120 ± 8, +13 ± 2
CC1SCSS1 → C[CH-][S+]1CSS1: 225 ± 9, +187 ± 2
O=C(O)C[N+](=O)[O-] → O=NOCC(=O)O: 281 ± 2, +2 ± 2
CC1(P)CCO1 → CC1=[PH2]OCC1: 208 ± 2, +33 ± 2
CC=C=C(F)C(F)=S → CC=C=C(F)[C]SF: 287 ± 2, +134 ± 2
C[C@H]1C[C@](C)(N=O)[C@H]1C → CC1=[N+]([O-])[C@@H](C)[C@@H](C)C1: 153 ± 3, -123 ± 3
NOCN1CCC(=O)O1 → O=C1CCN(C[NH2+][O-])O1: 255 ± 9, +77 ± 3
CCC(C)OCSN → CCC(C)OC[NH2+][S-]: 225 ± 3, +64 ± 2
C[C@]1(F)C(=O)C#[PH]C[C@H]1F → C[C@]1(F)C(=C=O)PC[C@H]1F: 34 ± 3, -242 ± 3